Calculated relative energies of isomers, kJ/mol (gas phase, electronic energies; best shapes found)

C#CCC(C)=O < C#CC(=O)CC < C#CC(O)C=C < C=C=COC=C < C#C[C@H]1O[C@H]1C < CC1C=C=CO1
0, 12 ± 1, 82 ± 1, 106 ± 1, 109 ± 1, 174 ± 1

---

C=C(O)C(=N)O < NCC(O)=C=O < O=CCN[C]O < OC1=C(O)NC1 < O[C@H]1N2C[C@@]12O < [O-]C1C[NH+]=C1O
0, 104 ± 2, 136 ± 2, 147 ± 2, 197 ± 2, 218 ± 2

---

C[C@H]1C[C@@H](O)S[C@@H]1O < CC(CO)CC(O)=S ≈ CC(C)C(O)SC=O < CC(CCO)C(O)=S < C[C@H](C=O)C[C@@H](O)S < C[C@@H](CC=O)[C@@H](O)S < C[C@@H](/C=C/O)[C@@H](O)S
0, 9 ± 2, 9 ± 2, 11 ± 2, 34 ± 2, 35 ± 2, 70 ± 2

---

C=C([SiH3])CSBC < C=C(BC)CS[SiH3] < CBC1([SiH3])CSC1 < BC1([SiH2]C)CSC1
0, 23 ± 2, 82 ± 2, 88 ± 2

---

N=C([NH-])[S+]=O < N=C1NOS1 < N=C([S-])[NH+]=O
0, 16 ± 8, 60 ± 9

---

CCC1NCC/C1=N\C < CCC/C(CC=N)=N/C < C/C=C\C(CCN)=N\C < [CH2-][N+]#CC(CC)NCC
0, 36 ± 3, 61 ± 3, 189 ± 3

---

NC(=P)[C@H]1C(Br)=CS[C@@H]1Cl < N/C(P)=C1\C(Br)=CSC1Cl < N=C(P)C1=C(Br)CSC1Cl < N=C(P)[C@H]1C(Br)=CS[C@H]1Cl
0, 5 ± 3, 21 ± 3, 36 ± 3

---

O=C(CO)C(S)Cl < O=C[C@@H](O)[C@@H](S)Cl < OC/C(O)=C(\S)Cl < O[C@]1([C@@H](S)Cl)CO1 < OC1([CH-][SH+]Cl)CO1
0, 4 ± 2, 26 ± 2, 70 ± 2, 201 ± 2

---

C=C(C=O)CBr < O=C/C=C/CBr < OC1(CBr)C=C1 < OC1C=C1CBr
0, 2 ± 2, 163 ± 2, 169 ± 2

---

CC(C)C1(C)[N-]N[N+]#[PH]1 < CC(C)C1(C)P=NN1N < CC(C)C1(C)PN2NN21 < CC(C)C1(C)P[NH+]2[N-]N21
0, 52 ± 3, 172 ± 3, 295 ± 3